Calculated reactions, lowest barriers found (gas phase, no zero-point energy; reactants and products apart; closed-shell steps only; ±3 kJ/mol)

From O.O=S(=O)(Cl)Cc1ccncc1
- O=S(O)(O)(Cl)Cc1ccncc1: ΔE = 136 kJ/mol, barrier 179 kJ/mol  (addition)
- O=S(=O)(Cl)CC1=CC=NCC1O: ΔE = 75 kJ/mol, barrier 306 kJ/mol  (addition)

---

From CC(C)[C@@H](C)[Si@@H](C)N
- C=CC(C)C.C[SiH2]N: ΔE = 124 kJ/mol, barrier 318 kJ/mol
- CCC(C)C.C[SiH]=N: ΔE = 197 kJ/mol, barrier 344 kJ/mol
- C.CC(C)C(C)[SiH]=N: ΔE = 203 kJ/mol, barrier 345 kJ/mol  (loss of methane)
- C.C/C(=[SiH]\N)C(C)C: ΔE = 204 kJ/mol, barrier 391 kJ/mol  (loss of methane)
- C=CC.CC[SiH](C)N: ΔE = 92 kJ/mol, barrier 464 kJ/mol  (loss of propene)

---

From CCC(=C=C(C)NC)CN
- C=[NH+][C-](C)/C=C(\CC)CN: ΔE = 40 kJ/mol, barrier 159 kJ/mol  ([1,4] hydrogen shift)
- C=C(/[C-]=C(/CC)CN)[NH2+]C: ΔE = 207 kJ/mol, barrier 307 kJ/mol  ([1,3] hydrogen shift)
- C.C/C=C(\C#CNC)CN: ΔE = 88 kJ/mol, barrier 396 kJ/mol  (loss of methane)

---

From C/C=C\SC(C)COC
- C=CCOC.CCC=S: ΔE = 104 kJ/mol, barrier 205 kJ/mol

---

From CCC1CCN(CC)O1
- C/C=C/CCN(O)CC: ΔE = 47 kJ/mol, barrier 276 kJ/mol
- C/C=C/ON(CC)CC: ΔE = 67 kJ/mol, barrier 448 kJ/mol

---

From C#[N+][O-].CS(=O)(=O)Cl
- C#N.O=S(=O)(Cl)CO: ΔE = -188 kJ/mol, barrier 288 kJ/mol